Calculated barriers (electronic energies, gas phase; closed-shell steps only)

CC(=O)[C@@]1(C#N)COC[C@H]1S

| product | barrier (kJ/mol) | kind |
|---|---|---|
| C/C(O)=C(\C#N)COCC=S | 157 ± 3 |  |
| CC=O.N#CC1=COCC1S | 287 ± 3 | loss of acetaldehyde |
| C=C(O)[C@@]1(C#N)COC[C@H]1S | 303 ± 3 | [1,3] hydrogen shift |
| C=C=O.N=C=C1COCC1S | 317 ± 3 | loss of ketene |
| C=C(S)C(C#N)(CO)C(C)=O | 343 ± 3 |  |
| COCC(C#N)(C=S)C(C)=O | 487 ± 3 |  |

C/C(=N\O)[C@@H](C)C[C@@H](C)S

| product | barrier (kJ/mol) | kind |
|---|---|---|
| C/C(=[NH+]\[O-])[C@@H](C)C[C@@H](C)S | 235 ± 3 | [1,2] hydrogen shift |
| C=CCC(C)/C(C)=N/O.S | 286 ± 3 | loss of hydrogen sulfide |
| C/C(=N\O)C(C)C.CC=S | 371 ± 9 |  |

C[C@@H]1C(=O)C(O)=C=N[C@@H]1O

| product | barrier (kJ/mol) | kind |
|---|---|---|
| C[C@@H]1C(O)=C([O-])C#[N+][C@@H]1O | 87 ± 9 | [1,4] hydrogen shift |
| C[C@@H]1C(=O)C(=O)C=N[C@@H]1O | 180 ± 9 | [1,3] hydrogen shift |
| CCC(=O)C(O)=C=NC=O | 351 ± 3 |  |

B/C(S)=C(\C)C(C)(C)N

| product | barrier (kJ/mol) | kind |
|---|---|---|
| C/C(=C1\[BH2-][SH+]1)C(C)(C)N | 14 ± 3 | ring closure (ring of 3) |
| C.C/C(N)=C(/C)C1=[S+][BH2-]1 | 226 ± 3 | loss of methane |
| B/C(S)=C(\C)C(=C)C.N | 297 ± 3 | loss of ammonia |

C[C@@](Cl)(N=O)[C@@H]1OCS1

| product | barrier (kJ/mol) | kind |
|---|---|---|
| C=O.CC(Cl)(C=S)N=O | 170 ± 3 | retro-[2+2] cycloaddition |
| C=S.CC(Cl)(C=O)N=O | 175 ± 3 | retro-[2+2] cycloaddition |
| C/C(Cl)=N\[O-].C1=[S+]CO1 | 214 ± 3 | dissociation |
| C=C(N=O)C1OCS1.Cl | 254 ± 9 | loss of hydrogen chloride |
| C/C(N=O)=C1\OCS1.Cl | 268 ± 3 | loss of hydrogen chloride |

C#C/N=C(/C#CN=N)C(C)O

| product | barrier (kJ/mol) | kind |
|---|---|---|
| C#CN=C=C=CN=N.CC=O | 216 ± 3 | loss of acetaldehyde |
| C/C=C(/C#CN=N)N=C=CO | 297 ± 4 | [1,5] shift of a group |
| C[C@@H]1OC=C=N[C@@H]1C#CN=N | 375 ± 3 |  |

C=C=C(NCC)OC

| product | barrier (kJ/mol) | kind |
|---|---|---|
| C=C[C-](NCC)[O+]=C | 171 ± 2 | [1,4] hydrogen shift |
| C=C/C(=N/CC)OC | 178 ± 2 | [1,3] hydrogen shift |
| C=C.C=CC(=N)OC | 198 ± 2 | loss of ethylene |

C=CC1=C(C)NC1=C

| product | barrier (kJ/mol) | kind |
|---|---|---|
| C=C=C(C=C)C(C)=N | 138 ± 2 | ring opening |
| C=C1NC(=C)C1=CC | 171 ± 2 | [1,5] hydrogen shift |
| C=CC1=C(C)N=C1C | 289 ± 2 | [1,5] hydrogen shift |
| CC1=[NH+][C-]2CCC=C12 | 306 ± 2 | ring closure (ring of 5) |